Computed barriers and reaction energies (gas phase, no zero-point energy; relative to separate molecules; closed-shell steps only; ±1.8 kJ/mol)

C1O[C@@H]1[C@H]1[CH2:1][O:2]1.c1co[cH:3]c1 → c1co[c:3]([CH2:1][C@H]([C@@H]2CO2)[OH:2])c1 (two become one): broken C1–O2, C3–H4; formed C1–C3, O2–H4; Ea = 233 kJ/mol; ΔE = -180 kJ/mol

C1O[C@@H]1[C@H]1[CH2:1][O:2]1.c1c[cH:4]o[cH:3]1 → C1=C[C@H:4]2O[C@@H:3]1[O:2][C@@H]([C@@H]1CO1)[CH2:1]2 (two become one): broken C1–O2; formed C1–C4, O2–C3; Ea = 256 kJ/mol; ΔE = -110 kJ/mol

C1O[C@@H]1[C@@H]1O[CH2:1]1.c1c[cH:3]o[cH:2]1 → C1=C[CH2:3]O[C@@H:2]1[C@H:1]1O[C@H]1[C@@H]1CO1 (addition): broken C1–H4; formed C1–C2, H4–C3; Ea = 262 kJ/mol; ΔE = -22 kJ/mol

C1O[C@@H]1[C@H:1]1CO1.c1c[cH:3]o[cH:2]1 → C1=C[C@H:3]([C@:1]2([C@@H]3CO3)CO2)O[CH2:2]1 (addition): broken C1–H4; formed C1–C3, H4–C2; Ea = 263 kJ/mol; ΔE = -30 kJ/mol

---

FCC1[CH2:1][O:2]1.[FH:3] → FCC([CH2:1][F:3])[OH:2] (two become one): broken C1–O2, F3–H4; formed C1–F3, O2–H4; Ea = 182 kJ/mol; ΔE = -109 kJ/mol

FC[CH:2]1C[O:1]1.[FH:3] → FC[CH:2](C[OH:1])[F:3] (two become one): broken O1–C2, F3–H4; formed O1–H4, C2–F3; Ea = 185 kJ/mol; ΔE = -106 kJ/mol

FC[CH:2]1O[CH2:1]1.[FH:3] → FC[CH:2](O[CH3:1])[F:3] (two become one): broken C1–C2, F3–H4; formed C1–H4, C2–F3; Ea = 276 kJ/mol; ΔE = -93 kJ/mol